Calculated reactions, lowest barriers found (gas phase, electronic energies; products apart; closed-shell steps only; machine-learned potential)

{
 "reactant": "CS(=O)(=O)CN(C=O)CC(=O)O",
 "reactions_kcal_mol": [
  {
   "product": "CS1(=O)=CN(C=O)CC(O)(O)O1",
   "barrier": 61.6,
   "reaction_energy": 57.9,
   "error": 0.8
  },
  {
   "product": "CS(=O)(=O)CN(C=O)C=C(O)O",
   "barrier": 75.2,
   "reaction_energy": 24.4,
   "error": 0.8
  },
  {
   "product": "C=S(C)(=O)O.O=C/N=C\\C(=O)O",
   "barrier": 94.9,
   "reaction_energy": 77.0,
   "error": 0.9
  },
  {
   "product": "C=S(C)(=O)O.O=C/N=C/C(=O)O",
   "barrier": 95.2,
   "reaction_energy": 77.5,
   "error": 0.8
  },
  {
   "product": "CC(=O)O.CS(=O)(=O)CN=C=O",
   "barrier": 101.3,
   "reaction_energy": 9.7,
   "error": 0.8,
   "type": "loss of acetic acid"
  },
  {
   "product": "C=S(C)(=O)O.O=C=NCC(=O)O",
   "barrier": 113.5,
   "reaction_energy": 55.5,
   "error": 2.2
  }
 ]
}

---

{
 "reactant": "C=CCN(C=O)C[SiH3]",
 "reactions_kcal_mol": [
  {
   "product": "C=CCO/C=N/C[SiH3]",
   "barrier": 55.9,
   "reaction_energy": 17.5,
   "error": 0.6,
   "type": "[3,3] sigmatropic shift"
  },
  {
   "product": "CC1CN(C=O)C[SiH2]1",
   "barrier": 57.5,
   "reaction_energy": -23.5,
   "error": 0.6
  },
  {
   "product": "C=CC.O=C/N=C/[SiH3]",
   "barrier": 63.0,
   "reaction_energy": 29.7,
   "error": 0.6,
   "type": "loss of propene"
  },
  {
   "product": "C1CC2O[SiH2]CN2C1",
   "barrier": 68.9,
   "reaction_energy": -38.6,
   "error": 0.7
  },
  {
   "product": "C=CC.O=C=NC[SiH3]",
   "barrier": 69.8,
   "reaction_energy": 9.0,
   "error": 0.6,
   "type": "loss of propene"
  }
 ]
}

---

{
 "reactant": "O=CN(Cc1ccncc1)CC(F)(F)F",
 "reactions_kcal_mol": [
  {
   "product": "C=C1C=CN=CC1O/C=N/CC(F)(F)F",
   "barrier": 71.1,
   "reaction_energy": 47.0,
   "error": 1.1,
   "type": "[3,3] sigmatropic shift"
  }
 ]
}

---

{
 "reactant": "O=CN(Cc1ccc(F)cc1)Cc1cccs1",
 "reactions_kcal_mol": [
  {
   "product": "C=C1SC=CC1N(C=O)Cc1ccc(F)cc1",
   "barrier": 81.2,
   "reaction_energy": 19.6,
   "error": 2.3,
   "type": "[1,3] shift of a group"
  }
 ]
}